Isomers, calculated energies in eV (gas phase, electronic energies; best shapes found; ±0.04 eV)

| isomer | energy |
|---|---|
| COC/C(O)=C/C(=O)OC(F)(F)F | 0.00 |
| COCC(=O)CC(=O)OC(F)(F)F | 0.09 |
| CO/C=C(/O)CC(=O)OC(F)(F)F | 0.52 |
| CO/C=C1/CC(O)(OC(F)(F)F)O1 | 1.49 |